Calculated relative energies of isomers, kcal/mol (gas phase, electronic energies; best shapes found; ±0.6 kcal/mol)

isomer,energy
N#CC#CCC=O,0
O=C1C#CN=CC1,40
C=C1C#CN=CO1,55
C1=C=C2CC(N=1)O2,119

---

isomer,energy
C=C1S[C@@H](C)[C@@H](C)[C@@]1(C)O,0
CC(=S)[C@]1(C)OCC[C@H]1C,8
C=C[C@@H](C)[C@@](C)(O)C(C)=S,16
C/C=C/CS/C(C)=C(\C)O,17